Calculated reactions and barriers (electronic energies, gas phase; reactants and products apart; closed-shell steps only; from a machine-learned potential)

reactant: C1N=C1[C:4]1=[CH:3]N1.C1NC[CH:2]=C1[SH:1]
product: C1N=C1[C@@:4]1([C@H:2]2CNCC2=[S:1])N[CH2:3]1
bonds: broken S1-H5; formed C2-C4, H5-C3
barrier: 7.5 ± 0.8 kcal/mol
reaction energy: -70.4 ± 0.8 kcal/mol

reactant: C[C@@:1]12SC[C@@H:2]1[C:3]2=O
product: C[C:1]1=[CH:2]CS1.[O+]#[C-:3]
bonds: broken C1-C3, C2-C3
barrier: 33.2 ± 0.5 kcal/mol
reaction energy: -21.4 ± 0.5 kcal/mol

reactant: C[C@@:1]12[S:2]C[C@@H:3]1[C:4]2=O
product: C[C:1]1=[CH:3]C[S:2][C:4]1=O
bonds: broken C1-S2, C3-C4; formed S2-C4
barrier: 38.3 ± 0.5 kcal/mol
reaction energy: -57.1 ± 0.5 kcal/mol

reactant: C[C@@]12[S:1][CH2:2][C@@H:3]1[C:4]2=O
product: CC1([CH:3]=[CH2:2])[S:1][C:4]1=O
bonds: broken S1-C2, C3-C4; formed S1-C4
barrier: 39.7 ± 0.5 kcal/mol
reaction energy: -24.2 ± 0.5 kcal/mol

reactant: C[C@@:1]12[S:2]C[C@@H:3]1[C:4]2=O
product: C[C:1]([CH:3]1C[S:2]1)=[C:4]=O
bonds: broken C1-S2, C3-C4; formed S2-C3
barrier: 52.9 ± 2.1 kcal/mol
reaction energy: -21.2 ± 0.5 kcal/mol

reactant: NCCC[N:2]([CH3:1])[OH:3]
product: NCCC[N:2]=[CH2:1].[OH2:3]
bonds: broken C1-H4, N2-O3; formed O3-H4
barrier: 62.9 ± 0.5 kcal/mol
reaction energy: -17.7 ± 0.5 kcal/mol

reactant: C[N:1]([OH:2])[CH2:3]CCN
product: C/[N:1]=[CH:3]/CCN.[OH2:2]
bonds: broken N1-O2, C3-H4; formed O2-H4
barrier: 63.9 ± 0.5 kcal/mol
reaction energy: -21.3 ± 0.5 kcal/mol

reactant: C[N:1]([OH:2])[CH2:3]CCN
product: C/[N:1]=[CH:3]\CCN.[OH2:2]
bonds: broken N1-O2, C3-H4; formed O2-H4
barrier: 68.0 ± 0.5 kcal/mol
reaction energy: -17.7 ± 0.5 kcal/mol

reactant: CN(O)C[CH2:1][CH2:2][NH2:3]
product: CN(O)C[CH:1]=[CH2:2].[NH3:3]
bonds: broken C1-H4, C2-N3; formed N3-H4
barrier: 73.8 ± 0.5 kcal/mol
reaction energy: 19.0 ± 0.5 kcal/mol

reactant: C[N:1]([OH:2])[CH2:3]CCN
product: C[NH:1][CH:3](CCN)[OH:2]
bonds: broken N1-O2, C3-H4; formed N1-H4, O2-C3
barrier: 87.5 ± 0.5 kcal/mol
reaction energy: -31.7 ± 0.5 kcal/mol

reactant: C[N:1]([OH:2])[CH2:3]CCN
product: C[N:1]=[O:2].NCC[CH3:3]
bonds: broken N1-C3, O2-H4; formed C3-H4
barrier: 109.6 ± 0.5 kcal/mol
reaction energy: 25.2 ± 0.5 kcal/mol

reactant: C[C@@H]1C[C@@:1]([OH:2])([F:3])[C@@]1(F)Cl
product: C[C@@H]1C[C:1](=[O:2])[C@@]1(F)Cl.[FH:3]
bonds: broken C1-F3, O2-H4; formed F3-H4
barrier: 48.4 ± 0.6 kcal/mol
reaction energy: 12.6 ± 0.6 kcal/mol

reactant: C[C@H]1[C@](F)(Cl)[C@@:2](F)([OH:3])[CH2:1]1
product: CC(C(F)(Cl)[C:2](F)=[O:3])[CH3:1]
bonds: broken C1-C2, O3-H4; formed C1-H4
barrier: 76.7 ± 0.7 kcal/mol
reaction energy: -15.2 ± 0.6 kcal/mol

reactant: NOCC1C[NH:1][CH2:2][O:3]1
product: NOCC(C[N:1]=[CH2:2])[OH:3]
bonds: broken N1-H4, C2-O3; formed O3-H4
barrier: 60.0 ± 0.6 kcal/mol
reaction energy: 6.5 ± 0.6 kcal/mol

reactant: N[O:1][CH2:2][CH:3]1CNC[O:4]1
product: N[O:1][CH:3]1CNC[O:4][CH2:2]1
bonds: broken O1-C2, C3-O4; formed O1-C3, C2-O4
barrier: 78.7 ± 0.6 kcal/mol
reaction energy: 0.5 ± 0.6 kcal/mol

reactant: COC[O:1][CH:2](N(C)C)[CH3:3]
product: CN(C)[CH:2]=[CH2:3].COC[OH:1]
bonds: broken O1-C2, C3-H4; formed O1-H4
barrier: 49.8 ± 0.6 kcal/mol
reaction energy: 16.2 ± 0.6 kcal/mol

reactant: COC[O:1][CH:2](C)N(C)C
product: CN(C)[C:2]C.COC[OH:1]
bonds: broken O1-C2, C2-H3; formed O1-H3
barrier: 49.9 ± 0.6 kcal/mol
reaction energy: 48.5 ± 0.6 kcal/mol

reactant: CO[CH2:1][O:2][CH:3](C)[N:4](C)C
product: CO[CH2:1][N:4](C)C.C[CH:3]=[O:2]
bonds: broken C1-O2, C3-N4; formed C1-N4
barrier: 72.5 ± 0.6 kcal/mol
reaction energy: 10.9 ± 0.6 kcal/mol

reactant: COCO[CH:1]([CH3:2])[N:3](C)C
product: COCO[CH:1]=[CH2:2].C[NH:3]C
bonds: broken C1-N3, C2-H4; formed N3-H4
barrier: 74.3 ± 0.6 kcal/mol
reaction energy: 24.2 ± 0.6 kcal/mol

reactant: CC(O[CH2:3][O:2][CH3:1])N(C)C
product: CC(O[CH3:3])N(C)C.[CH2:1]=[O:2]
bonds: broken C1-H4, O2-C3; formed C3-H4
barrier: 76.2 ± 0.7 kcal/mol
reaction energy: 16.7 ± 0.6 kcal/mol

reactant: CN(C)C(OC[O:2][CH3:1])[CH3:3]
product: CN(C)C(OC[OH:2])[CH2:3][CH3:1]
bonds: broken C1-O2, C3-H4; formed C1-C3, O2-H4
barrier: 108.7 ± 0.6 kcal/mol
reaction energy: -10.7 ± 0.6 kcal/mol

reactant: C=[C:2](C#[CH:1])[CH:3](N)[NH:4]C
product: C/[N:4]=[CH:3]/N.C=[C:2]=C=[CH2:1]
bonds: broken C2-C3, N4-H5; formed C1-H5
barrier: 48.5 ± 0.6 kcal/mol
reaction energy: 18.2 ± 0.6 kcal/mol

reactant: C#CC(=C)[CH:1]([NH2:2])[NH:3]C
product: C#CC(=C)[CH:1]=[NH:2].C[NH2:3]
bonds: broken C1-N3, N2-H4; formed N3-H4
barrier: 54.3 ± 0.6 kcal/mol
reaction energy: 15.6 ± 0.6 kcal/mol

reactant: C=[C:2](C#[CH:1])[CH:3](NC)[NH2:4]
product: C=[C:2]=C=[CH2:1].CN[CH:3]=[NH:4]
bonds: broken C2-C3, N4-H5; formed C1-H5
barrier: 55.5 ± 0.6 kcal/mol
reaction energy: 17.9 ± 0.6 kcal/mol

reactant: C#CC(=C)[CH:1]([NH2:2])[NH:3]C
product: C#CC(=C)/[CH:1]=[N:3]/C.[NH3:2]
bonds: broken C1-N2, N3-H4; formed N2-H4
barrier: 57.1 ± 0.6 kcal/mol
reaction energy: 10.5 ± 0.6 kcal/mol

reactant: C#C[C:1](C(N)[NH:3]C)=[CH2:2]
product: C#C[C@@:1]1([CH3:2])[C@H](N)[N:3]1C
bonds: broken N3-H4; formed C1-N3, C2-H4
barrier: 71.0 ± 0.6 kcal/mol
reaction energy: 8.4 ± 0.6 kcal/mol

reactant: CC1(Cl)C[S:1][CH2:2]1.CN1C(=O)[CH:4]=[CH:3]1
product: CN1C(=O)[CH:4]([S+:1]2CC(C)(Cl)[CH-:2]2)[CH2:3]1
bonds: broken C2-H5; formed S1-C4, H5-C3
barrier: 37.0 ± 0.8 kcal/mol
reaction energy: 11.6 ± 0.8 kcal/mol

reactant: CC1(Cl)CS[CH2:1]1.CN1C(=[O:3])C=[CH:2]1
product: CN1C([OH:3])=C[C@@H:2]1[C@@H:1]1SC[C@@]1(C)Cl
bonds: broken C1-H4; formed C1-C2, H4-O3
barrier: 83.3 ± 2.2 kcal/mol
reaction energy: -12.8 ± 0.8 kcal/mol

reactant: CN1C(=[O:3])C=[CH:2]1.ClC1([CH3:1])CSC1
product: CN1C([OH:3])=C[CH:2]1[CH2:1]C1(Cl)CSC1
bonds: broken C1-H4; formed C1-C2, H4-O3
barrier: 90.0 ± 2.2 kcal/mol
reaction energy: -8.0 ± 0.8 kcal/mol